Calculated start, saddle point and product (gas phase, no zero-point energy; from a machine-learned potential, ±0.7 kcal/mol)

C[C@H]1CC[C@](C)(Cl)C(=N)O1 → C/C=C/CC(C)(Cl)C(N)=O

Reactant (Å):
C -1.3 2.3 1.4
C -1.0 1.2 0.5
C 0.2 1.4 -0.3
C 0.6 0.2 -1.2
C 0.2 -1.1 -0.5
C 1.1 -2.3 -1.0
Cl -1.5 -1.5 -1.1
C 0.1 -1.0 1.0
N 0.6 -1.7 1.8
O -0.7 0.1 1.4
H -2.2 2.1 2.0
H -1.6 3.2 0.8
H -0.5 2.6 2.0
H -1.8 0.9 -0.1
H 0.1 2.3 -1.0
H 1.1 1.7 0.3
H 0.2 0.3 -2.2
H 1.7 0.2 -1.3
H 2.1 -2.1 -0.6
H 1.1 -2.3 -2.1
H 0.7 -3.2 -0.6
H 1.0 -2.5 1.4

Transition state (Å), 60 kcal/mol above it:
C -1.2 2.5 1.3
C -0.9 1.5 0.3
C 0.4 1.2 -0.2
C 0.5 0.0 -1.2
C -0.1 -1.3 -0.6
C 0.8 -2.5 -0.9
Cl -1.7 -1.7 -1.2
C -0.2 -1.0 0.9
N 1.0 -0.7 1.5
O -1.2 -0.4 1.3
H -1.8 2.1 2.1
H -1.7 3.4 0.8
H -0.3 2.9 1.7
H -1.8 1.0 -0.2
H 1.0 2.0 -0.3
H 0.9 0.6 0.8
H -0.1 0.2 -2.1
H 1.5 -0.1 -1.5
H 1.8 -2.3 -0.6
H 0.9 -2.6 -2.0
H 0.4 -3.4 -0.5
H 1.8 -1.1 1.1

Product (Å), at -3 kcal/mol:
C -1.4 3.3 -0.4
C -0.9 2.0 -0.9
C -0.1 1.2 -0.2
C 0.4 -0.2 -0.7
C -0.1 -1.4 0.1
C 0.4 -2.7 -0.5
Cl -1.9 -1.4 0.1
C 0.4 -1.3 1.6
N 1.6 -0.8 1.8
O -0.2 -1.9 2.5
H -2.4 3.3 -0.3
H -1.1 4.1 -1.1
H -0.9 3.5 0.6
H -1.2 1.7 -1.9
H 0.3 1.5 0.8
H 1.9 -0.7 2.7
H -0.0 -0.3 -1.7
H 1.5 -0.2 -0.8
H 1.5 -2.7 -0.5
H 0.1 -2.8 -1.5
H 0.1 -3.5 0.1
H 2.0 -0.1 1.1

Bond lengths, start to saddle to product (Å; atoms in order): C2-O10 1.44, 2.17, 5.17; C3-H16 1.09, 1.28, 4.04; N9-H16 3.78, 1.48, 1.00


CNC1=CCN=CC1 → C/N=C1\CC=NCC1 ([1,3] hydrogen shift)

Reactant (Å):
C -1.3 -0.3 2.2
N -1.4 0.3 0.9
C -0.4 0.1 -0.0
C -0.6 -0.1 -1.3
C 0.5 -0.1 -2.3
N 1.8 0.2 -1.8
C 2.0 0.4 -0.6
C 1.0 0.4 0.5
H -1.1 -1.4 2.1
H -0.5 0.1 2.8
H -2.2 -0.2 2.8
H -2.3 0.1 0.5
H -1.6 -0.3 -1.7
H 0.5 -1.1 -2.8
H 0.3 0.6 -3.1
H 3.0 0.6 -0.3
H 1.3 -0.4 1.2
H 1.0 1.4 1.0

Transition state (Å), 63 kcal/mol above it:
C -1.5 0.1 2.3
N -1.4 0.2 0.8
C -0.3 -0.0 0.1
C -0.7 -0.3 -1.2
C 0.3 0.1 -2.3
N 1.7 0.2 -1.9
C 2.0 0.2 -0.6
C 1.1 0.1 0.6
H -1.6 -1.0 2.6
H -0.6 0.5 2.7
H -2.3 0.6 2.6
H -1.9 -0.0 -0.4
H -1.0 -1.4 -1.3
H 0.3 -0.6 -3.1
H 0.1 1.1 -2.7
H 3.1 0.2 -0.4
H 1.4 -0.7 1.2
H 1.3 1.0 1.2

Product (Å), at -2 kcal/mol:
C -1.3 0.5 2.3
N -1.5 0.1 0.9
C -0.5 -0.2 0.2
C -0.7 -0.6 -1.2
C 0.2 0.2 -2.2
N 1.6 0.1 -1.8
C 1.9 -0.1 -0.6
C 1.0 -0.1 0.6
H -1.3 -0.5 2.9
H -0.4 1.0 2.5
H -2.1 1.1 2.6
H -1.8 -0.4 -1.5
H -0.5 -1.6 -1.4
H 0.1 -0.1 -3.2
H -0.0 1.3 -2.2
H 3.0 -0.2 -0.3
H 1.2 -1.0 1.2
H 1.2 0.7 1.2

Bond lengths, start to saddle to product (Å; atoms in order): N2-H12 1.01, 1.31, 2.49; C4-H12 2.50, 1.55, 1.09


CSC(=O)CN(C)C.[CH2-]C#N → CSC([O-])(CC#N)CN(C)C (addition)

Reactant (Å):
C 1.0 0.6 -0.2
C 0.5 -0.3 -1.2
O 0.7 -1.5 -1.2
S -0.3 0.5 -2.6
C -1.2 -1.0 -3.2
N 1.8 0.1 0.8
C 1.0 -0.8 1.7
C 2.4 1.2 1.6
H 1.5 1.4 -0.7
H 0.1 1.1 0.2
H -0.5 -1.7 -3.5
H -1.9 -1.3 -2.4
H -1.8 -0.7 -4.1
H 1.7 -1.2 2.5
H 0.6 -1.6 1.2
H 0.3 -0.2 2.2
H 3.1 0.7 2.4
H 3.0 1.8 0.9
H 1.7 1.8 2.1
C -2.6 -0.3 0.3
C -2.2 0.8 1.0
N -1.7 1.7 1.6
H -2.7 -1.2 0.8
H -3.3 -0.1 -0.5

Transition state (Å), 2 kcal/mol above it:
C 0.9 0.6 -0.2
C 0.2 -0.3 -1.1
O 0.4 -1.5 -1.2
S -0.6 0.6 -2.5
C -1.4 -0.9 -3.2
N 1.7 0.0 0.8
C 0.9 -0.8 1.8
C 2.4 1.1 1.5
H 1.5 1.2 -0.8
H 0.1 1.3 0.2
H -0.7 -1.7 -3.4
H -2.2 -1.2 -2.6
H -1.8 -0.5 -4.2
H 1.6 -1.2 2.5
H 0.4 -1.5 1.3
H 0.2 -0.1 2.3
H 3.1 0.6 2.3
H 3.0 1.6 0.8
H 1.8 1.8 2.1
C -2.0 -0.4 0.2
C -2.0 0.8 1.1
N -1.9 1.8 1.7
H -1.9 -1.3 0.8
H -2.7 -0.4 -0.6

Product (Å), at -19 kcal/mol:
C 0.7 0.4 -0.1
C -0.5 -0.5 -0.6
O -0.2 -1.6 -1.1
S -1.4 0.9 -2.0
C -1.3 -0.3 -3.4
N 1.6 -0.2 0.8
C 1.0 -0.7 2.0
C 2.6 0.8 1.1
H 1.2 0.7 -1.0
H 0.2 1.4 0.3
H -0.8 -1.2 -3.0
H -2.3 -0.5 -3.7
H -0.8 0.1 -4.2
H 1.8 -1.0 2.7
H 0.4 -1.6 1.8
H 0.4 0.1 2.5
H 3.4 0.4 1.8
H 3.1 1.2 0.2
H 2.2 1.7 1.7
C -1.7 -0.6 0.4
C -2.1 0.6 1.1
N -2.4 1.6 1.7
H -1.5 -1.4 1.1
H -2.5 -0.9 -0.3

Changing bonds at start, saddle and product (Å; atoms numbered as listed): C2-C20 3.40, 2.55, 1.56